Isomers by computed energy, kJ/mol (electronic energies, gas phase; best shapes found)

C=C=CC(C#N)(C=O)NC  0
CN/C(C=O)=C/C1=C=NC1  257 ± 9
CNC1(C=O)C=C2CN=C21  274 ± 3
C=NC1=C=CC1(C=O)NC  339 ± 9

---

CC1=CN=C(Cl)CC1  0
CC1CC=CN=C1Cl  9 ± 2
CC1C=CC(Cl)=NC1  13 ± 2
CC1C=NC(Cl)=CC1  27 ± 2
ClC1=N[C@H]2C[C@H]2CC1  47 ± 2
C[C@H]1[C@@H]2CC(Cl)=N[C@H]12  50 ± 2
C=C/C(Cl)=N\C=C/C  94 ± 2

---

B/C=C(/C)NC(C)C  0
CB/C(C)=N/C(C)C  10 ± 2
BC/C(C)=N/C(C)C  40 ± 2

---

C=CC1=C(C)[C@H](O)[C@@H](BC)C1  0
C=C/C(=C\C)CC(BC)C=O  37 ± 3
C=C[C@@]12C[C@H](BC)[C@@H](O)[C@@H]1C2  75 ± 3
C=C[C@@]1(/C(C)=C/O)C[C@@H]1BC  93 ± 3
CB[C@H]1CC2=CC[C@]2(C)[C@@H]1O  100 ± 3